Computed reactions, easiest found (electronic energies, gas phase; reactants and products apart; ±0.8 kcal/mol)

reaction, barrier, reaction energy (kcal/mol)
C[C@H]1C[C@H]2O[C@@]12O -> C[C@H]1C[C@]1(O)C=O | 32 | -20
C[C@H]1C[C@H]2O[C@@]12O -> CC1C=CC1(O)O | 63 | -12
C[C@H]1C[C@H]2O[C@@]12O -> CC1CCOC1=O | 66 | -54
CCCN(O)S.CSC(=O)CO -> CCCN(S)OC(=O)CO.CS | 39 | -1
C=C1OC1CO.N=C=C1NCO1 -> N#C[C@]1(C[C@@H]2O[C@H]2CO)NCO1 | 20 | -68
FC1=NNN1.NO/C(F)=C\O -> NOC(F)(C=O)C1(F)NNN1 | 24 | -29
FC1=NNN1.NO/C(F)=C\O -> NO[C@H](F)[C@H](O)[C@@]1(F)N=NN1 | 30 | -35
FC1=NNN1.NO/C(F)=C\O -> NO[C@H](F)[C@H](O)N1NN=C1F | 37 | -29